[R]C=NOC(=O)CC(=O)O: computed barriers against R (electronic energies, gas phase; products apart; lowest routes found; ±0.7 kcal/mol)

R = chloro: O=C(O)CC(=O)O/N=C/Cl → N#CCl.O=C(O)CC(=O)O

| R | barrier (kcal/mol) | reaction energy (kcal/mol) |
|---|---|---|
| nitro | 38.6 | -16.0 |
| H | 35.6 | -32.6 |
| hydroxy | 49.2 | -20.2 |
| trifluoromethoxy | 46.7 | -19.8 |
| chloro | 40.7 | -27.5 |